Dissociation: 6 computed examples (electronic energies, gas phase; products apart, ions in contact; closed-shell steps only)

(barrier, reaction energy; kcal/mol)
- COCSC(=[NH2+])C(=O)[O-] → COCS[C]N.O=C=O: 7 ± 1, 12 ± 1
- C=C1[SiH2]C(C)ONN1Cl → C=C1N=[NH+]OC(C)[SiH2]1.[Cl-]: 14 ± 1, 1 ± 1
- O=C=CC#CN=O → C#C[C]N=O.[C-]#[O+]: 14 ± 1, -13 ± 1
- CN1[C@]2(C)[C@](N)(Cl)[C@]12C → CN1[C@@]2(C)C(=[NH2+])[C@@]12C.[Cl-]: 14 ± 1, 5 ± 1
- CCN(ON)C(C)=S → CC/N=C(/C)[S-].[NH2+]=O: 28 ± 2, 18 ± 2
- CNSC(N)CCS → CN[S-].[NH2+]=CCCS: 56 ± 2, 50 ± 2